Computed reactions, easiest found (electronic energies, gas phase; relative to separate molecules; ±0.7 kcal/mol)

{"reactant": "C1=C(c2ccncc2)C1.C=[N+](C)[O-]", "reactions_kcal_mol": [{"product": "CN1CN2C=CC(C3=CC3)=CC2O1", "barrier": 18, "reaction_energy": 1, "type": "cycloaddition"}, {"product": "CN(O)Cc1cnccc1C1=CC1", "barrier": 39, "reaction_energy": -22, "type": "addition"}, {"product": "CN(O)CC1C=C1c1ccncc1", "barrier": 41, "reaction_energy": -22, "type": "addition"}]}

* * *

{"reactant": "C=CO.ClC1=CC1", "reactions_kcal_mol": [{"product": "O=CCC1(Cl)CC1", "barrier": 18, "reaction_energy": -60, "type": "addition"}, {"product": "O=CC[C@@H]1C[C@H]1Cl", "barrier": 18, "reaction_energy": -59, "type": "addition"}, {"product": "C=CO[C@@H]1C[C@H]1Cl", "barrier": 46, "reaction_energy": -42, "type": "addition"}]}